Easiest reactions found, calculated (gas phase, electronic energies; reactants and products apart; closed-shell steps only)

**CNC#C/N=C(/C=O)CO**

| product | barrier (kcal/mol) | reaction energy (kcal/mol) |
|---|---|---|
| CN[C]/C=N/C(C=O)=C/O | 39.3 ± 0.7 | -0.7 ± 0.7 |
| CNC=C=N/C(C=O)=C/O | 44.2 ± 0.7 | -14.1 ± 0.7 |
| CN/C=C1\N=C(C=O)CO1 | 46.3 ± 0.7 | -35.2 ± 0.7 |
| CNC=C=N/C(C=O)=C\O | 51.8 ± 0.7 | -11.8 ± 0.7 |
| CNC=C=NC1(C=O)CO1 | 55.1 ± 0.7 | 10.6 ± 0.7 |
| C=O.CNC#CN=C=CO | 58.8 ± 0.7 | 51.8 ± 0.7 |
| C=C(C=O)N=C=C(O)NC | 59.1 ± 0.7 | -5.2 ± 0.7 |
| CNC1C#[N+]/C(=C/[O-])CO1 | 65.4 ± 2.1 | 18.6 ± 0.7 |
| C/N=C\C#[N+]/C(=C/[O-])CO | 70.8 ± 0.7 | 1.4 ± 0.7 |

**C1=C2[C-]3CC[N+]123.NC1C/C1=C/O**

| product | barrier (kcal/mol) | reaction energy (kcal/mol) |
|---|---|---|
| N[C@H]1C[C@@]12[C@@H](O)[C@@]21C=[N+]2CC[C-]21 | 0.8 ± 0.9 | -55.6 ± 0.8 |

**C=CC1(/C(=C/C)CO)CC1**

| product | barrier (kcal/mol) | reaction energy (kcal/mol) |
|---|---|---|
| C=CC(=C\C)/C(=C/C)CO | 62.8 ± 2.0 | -10.3 ± 0.4 |
| C=CC(=C)C1(C=C)CC1.O | 67.1 ± 0.4 | 9.1 ± 0.4 |
| C=CC1(C2(CC)CO2)CC1 | 68.4 ± 0.4 | 6.4 ± 0.4 |

**FC1=CCC(S)=C1S**

| product | barrier (kcal/mol) | reaction energy (kcal/mol) |
|---|---|---|
| FC1=C(S)C(S)C=C1 | 33.1 ± 0.6 | 2.9 ± 0.6 |
| FC1=C(S)C(S)=CC1 | 34.1 ± 0.6 | 2.0 ± 0.6 |
| FC1=CCC(=S)C1S | 43.9 ± 0.6 | 3.5 ± 0.6 |

**C=CC1CCN=CP1F**

| product | barrier (kcal/mol) | reaction energy (kcal/mol) |
|---|---|---|
| C[C@@H]1[C@@H]2CC=N[C@H]1P2F | 50.1 ± 0.6 | -8.0 ± 0.6 |
| C=C/C=C\C/N=C\PF | 51.1 ± 0.6 | 23.6 ± 0.6 |
| C=CC=C.C=N/C=P/F | 52.3 ± 0.6 | 40.3 ± 0.6 |
| C=CC1CC=NC=P1.F | 73.1 ± 0.6 | 30.6 ± 0.6 |

**C=CNC(=C)Br**

| product | barrier (kcal/mol) | reaction energy (kcal/mol) |
|---|---|---|
| Br.C=C=NC=C | 38.3 ± 0.5 | 23.4 ± 0.5 |
| C=C/N=C(/C)Br | 60.2 ± 0.4 | -11.0 ± 0.4 |
| C=C(Br)/N=C/C | 63.5 ± 0.4 | -6.9 ± 0.4 |
| Br[C@]12CC[C@H]1N2 | 67.1 ± 0.5 | 16.4 ± 0.4 |
| BrC1=NCCC1 | 74.9 ± 0.4 | -21.9 ± 0.4 |
| BrC1CCC=N1 | 78.9 ± 0.4 | -21.4 ± 0.4 |